Computed reactant, transition state and product (electronic energies, gas phase; ±4 kJ/mol)

NC([BH2-][OH+]CNCN1NO1)=C(Cl)Cl → NC([BH2-]OC[NH2+]CN1NO1)=C(Cl)Cl ([1,3] hydrogen shift)

24
reactant, positions in Å
B 2.1 -1.1 -0.2
C 1.5 -1.0 -1.7
N 0.7 -2.1 -2.1
C 1.7 0.1 -2.4
Cl 1.0 0.2 -4.0
Cl 2.5 1.5 -2.0
H 2.5 -2.3 0.1
H 2.8 -0.3 0.2
H 0.6 -2.1 -3.1
H 1.0 -3.0 -1.7
O 0.8 -1.0 0.8
C 0.1 0.3 0.6
N -0.7 0.5 1.8
C -2.1 0.2 1.7
N -3.0 1.3 1.2
N -2.4 2.6 1.5
O -2.2 2.1 0.2
H 1.0 -1.1 1.7
H -0.5 0.2 -0.3
H 0.8 1.1 0.5
H -0.5 1.4 2.3
H -2.6 0.0 2.7
H -2.3 -0.6 1.1
H -3.2 3.2 1.4

24
transition state, 117 kJ/mol above the reactant
B 1.9 -1.1 -0.1
C 1.7 -1.0 -1.7
N 1.1 -2.1 -2.3
C 1.9 0.1 -2.5
Cl 1.6 0.1 -4.2
Cl 2.5 1.6 -1.9
H 2.3 -2.2 0.2
H 2.5 -0.2 0.4
H 1.2 -2.2 -3.3
H 1.4 -3.0 -1.8
O 0.5 -1.0 0.5
C -0.2 0.2 0.2
N -0.7 0.4 1.6
C -2.1 0.2 1.9
N -3.0 1.3 1.7
N -2.2 2.5 1.9
O -2.5 2.1 0.5
H 0.1 -0.6 1.7
H -1.1 0.0 -0.5
H 0.4 1.0 -0.2
H -0.3 1.3 2.0
H -2.2 -0.0 3.0
H -2.4 -0.6 1.3
H -3.0 3.2 2.0

24
product, -5 kJ/mol relative to the reactant
B 0.6 -1.7 0.2
C 1.6 -1.2 -1.1
N 1.3 -1.9 -2.3
C 2.5 -0.2 -1.0
Cl 3.4 0.2 -2.4
Cl 2.8 0.8 0.3
H 0.8 -2.9 0.3
H 0.9 -1.1 1.2
H 2.0 -1.8 -3.0
H 0.9 -2.8 -2.1
O -0.8 -1.4 -0.2
C -1.1 -0.2 -0.6
N -0.5 0.9 0.3
C -1.0 0.7 1.7
N -2.1 1.6 2.1
N -2.0 2.8 1.4
O -2.9 1.8 1.0
H 0.5 0.8 0.3
H -2.1 0.0 -0.7
H -0.5 0.0 -1.6
H -0.8 1.8 0.0
H -0.2 0.8 2.4
H -1.3 -0.4 1.8
H -2.5 3.5 2.0

Bond lengths, start to saddle to product (Å; atoms in order): O11-H18 0.96, 1.31, 2.62; N13-H18 2.33, 1.24, 1.03